Reactions found by calculation (electronic energies, gas phase; reactants and products apart; closed-shell steps only; machine-learned potential)

CC1(CN)[O:1][N:2]1[CH2:3]O>>CC(CN)([OH:1])/[N:2]=[CH:3]/O
broken O1-N2, C3-H4; formed O1-H4
activation energy 47.0 ± 2.1 kcal/mol; ΔE = -56.9 ± 0.6 kcal/mol

CC1(CN)O[N:1]1[CH2:2][OH:3]>>CC1(CN)O[NH:1]1.[CH2:2]=[O:3]
broken N1-C2, O3-H4; formed N1-H4
activation energy 47.7 ± 0.6 kcal/mol; ΔE = +16.2 ± 0.6 kcal/mol

C[C:1]1(CN)[O:2][N:3]1[CH2:4]O>>C[C:1](CN)=[O:2].O[CH:4]=[NH:3]
broken C1-N3, O2-N3, C4-H5; formed N3-H5
activation energy 48.3 ± 0.6 kcal/mol; ΔE = -44.7 ± 0.6 kcal/mol

P[CH:1]1C=C[NH:2]1>>P/[CH:1]=C/C=[NH:2]
broken C1-N2
activation energy 25.0 ± 0.3 kcal/mol; ΔE = -20.8 ± 0.3 kcal/mol

P[CH:1]1C=C[NH:2]1>>P/[CH:1]=C\C=[NH:2]
broken C1-N2
activation energy 29.7 ± 0.3 kcal/mol; ΔE = -20.5 ± 0.3 kcal/mol

C1=C[NH:3][CH:2]1[PH2:1]>>C(=C/[NH2:3])/[CH:2]=[PH:1]
broken P1-H4, C2-N3; formed N3-H4
activation energy 41.6 ± 0.4 kcal/mol; ΔE = -26.6 ± 0.3 kcal/mol

C1=[CH:3][CH:2]([PH2:1])[NH:4]1>>C([CH2:3][CH:2]=[PH:1])=[NH:4]
broken P1-H5, C2-N4; formed C3-H5
activation energy 44.1 ± 0.4 kcal/mol; ΔE = -18.4 ± 0.4 kcal/mol

P[CH:1]1NC=[CH:2]1>>P[C:1]1=[NH+][CH-][CH2:2]1
broken C1-H3; formed C2-H3
activation energy 49.5 ± 0.3 kcal/mol; ΔE = +26.2 ± 0.3 kcal/mol

N1C([PH2:1])[CH:2]=[CH:3]1>>N1[C@@H]2[PH:1][C@@H:2]2[CH2:3]1
broken P1-H4; formed P1-C2, C3-H4
activation energy 63.0 ± 0.3 kcal/mol; ΔE = -3.5 ± 0.3 kcal/mol

CN1C(N=[O:2])=[CH:1]1.OC1(F)CN[CH2:3]1>>CN1/C(=N/[OH:2])[C@H:1]1[C@@H:3]1NC[C@@]1(O)F
broken C3-H4; formed C1-C3, O2-H4
activation energy 31.2 ± 0.8 kcal/mol; ΔE = -77.0 ± 0.8 kcal/mol

C=C(C)[NH:1]/C(C)=[CH:2]/F>>C=C(C)/[N:1]=C(\C)[CH2:2]F
broken N1-H3; formed C2-H3
activation energy 60.1 ± 0.6 kcal/mol; ΔE = -5.3 ± 0.6 kcal/mol

CC(=[CH2:1])[NH:2]/C(C)=C/F>>CC([CH3:1])=[N:2]/C(C)=C/F
broken N2-H3; formed C1-H3
activation energy 61.6 ± 0.6 kcal/mol; ΔE = -6.2 ± 0.6 kcal/mol

C/C([NH:3][C:2](C)=[CH2:1])=[CH:4]\F>>CC(=[NH:3])[CH2:4]F.C[C:2]#[CH:1]
broken C1-H5, C2-N3; formed C4-H5
activation energy 67.3 ± 0.6 kcal/mol; ΔE = +27.6 ± 0.6 kcal/mol

O=C(Cl)C1=C[S:1][C:2]12CS2>>O=C(Cl)/C(C=[S:1])=[C:2]1/CS1
broken S1-C2
activation energy 22.7 ± 0.7 kcal/mol; ΔE = +1.2 ± 0.6 kcal/mol

O=C(Cl)C1=[CH:1]S[C:2]12[CH2:3][S:4]2>>O=C(Cl)C1=[C:2]([CH:3]=[S:4])S[CH2:1]1
broken C2-S4, C3-H5; formed C1-H5
activation energy 124.8 ± 2.1 kcal/mol; ΔE = -5.2 ± 0.6 kcal/mol

CN(C[NH2:1])NO.CN[C:2]1=[CH:3]S1>>CN[C:2]1([NH:1]CN(C)NO)S[CH2:3]1
broken N1-H4; formed N1-C2, H4-C3
activation energy 37.2 ± 0.8 kcal/mol; ΔE = -48.9 ± 0.8 kcal/mol